Loss of hydrogen bromide, calculated (gas phase, electronic energies; products apart; closed-shell steps only)

reaction energy, barrier in kcal/mol
- CN/C(Br)=C(/C)S → Br.CN=C=C(C)S: 24 ± 1, 33 ± 1
- BrC1C=CCC=C1 → Br.c1ccccc1: -13 ± 1, 26 ± 1
- C[C@H]1CCO[C@@](C)(Br)C1 → Br.CC1=CC(C)CCO1: 18 ± 1, 25 ± 1
- C#C[C@@H]1C=C[C@@H](Br)C=C1 → Br.C#Cc1ccccc1: -18 ± 1, 25 ± 1
- C/C=C/CC(=O)Br → Br.C/C=C/C=C=O: 27 ± 1, 40 ± 1
- C/C(Br)=N/[C@](C)(F)[C@@H](O)F → Br.CC1=N[C@](C)(F)[C@H](F)O1: 1 ± 1, 38 ± 1
- CC(=C=NO)CBr → Br.C=C(C)C#[N+][O-]: 10 ± 1, 30 ± 1
- C[C@H](Br)[C@H](N)CN=S → Br.C=CC(N)CN=S: 24 ± 2, 54 ± 2
- C[C@H](Br)[C@H](N)CN=S → Br.C/C=C(\N)CN=S: 16 ± 2, 56 ± 2
- C[C@H]1CCO[C@@](C)(Br)C1 → Br.C=C1CC(C)CCO1: 23 ± 1, 28 ± 1
- C[C@](O)(S)C[C@@H](O)Br → Br.CC(O)(S)/C=C/O: 20 ± 1, 43 ± 1
- COCC(Br)CN → Br.COC/C=C/N: 17 ± 1, 56 ± 1